Calculated start, saddle point and product (gas phase, electronic energies; machine-learned potential, ±1.4 kcal/mol)

CNC1=C=NC(=S)P1 → C/N=C1/C=NC(=S)P1 ([1,3] hydrogen shift)

Start (Å)
C -0.36 -0.29 -2.12
N -0.80 0.41 -0.93
C -0.43 0.17 0.29
C -1.02 0.99 1.38
N -0.29 0.89 2.47
C 0.84 0.08 2.40
S 2.09 0.04 3.44
P 0.69 -1.08 0.94
H 0.55 0.16 -2.51
H -1.14 -0.26 -2.87
H -0.15 -1.33 -1.85
H -1.45 1.19 -1.02
H 1.81 -0.70 0.17

Saddle point (Å), 17.6 kcal/mol above the start
C -0.65 -0.28 -2.25
N -0.75 0.33 -0.95
C -0.12 0.03 0.13
C -0.67 1.03 1.12
N -0.14 1.01 2.30
C 0.87 0.03 2.43
S 1.84 -0.14 3.71
P 1.00 -1.12 0.94
H -0.09 0.38 -2.91
H -1.65 -0.41 -2.66
H -0.14 -1.24 -2.19
H -1.34 1.25 -0.27
H 2.19 -0.58 0.40

Product (Å), -49.5 kcal/mol from the start
C -0.39 -0.56 -2.23
N -0.84 0.36 -1.20
C -0.35 0.24 -0.04
C -0.78 1.15 1.05
N -0.23 1.07 2.21
C 0.77 0.07 2.24
S 1.76 -0.13 3.51
P 0.81 -0.98 0.72
H 0.24 -0.02 -2.93
H -1.26 -0.92 -2.78
H 0.16 -1.42 -1.83
H -1.56 1.88 0.86
H 2.01 -0.44 0.20

Changing bonds at start, saddle and product (Å; atoms numbered as listed): N2–H12 1.02, 1.28, 2.66; C4–H12 2.45, 1.56, 1.08


O=C1CCCC(O)(Cl)O1 → Cl.O=C1CCCC(=O)O1 (loss of hydrogen chloride)

Start (Å)
O -0.10 2.32 -1.75
C 0.02 1.47 -0.93
C 1.28 0.69 -0.65
C 1.05 -0.80 -0.38
C -0.38 -1.09 0.06
C -1.02 0.10 0.73
O -2.34 -0.09 1.07
Cl -0.08 0.50 2.26
O -1.05 1.21 -0.11
H 1.94 0.87 -1.49
H 1.72 1.16 0.23
H 1.75 -1.13 0.39
H 1.27 -1.38 -1.28
H -0.43 -1.95 0.73
H -1.02 -1.30 -0.80
H -2.37 -0.65 1.86

Saddle point (Å), 19.5 kcal/mol above the start
O -0.24 2.10 -2.06
C -0.03 1.42 -1.12
C 1.20 0.76 -0.60
C 0.98 -0.75 -0.44
C -0.47 -1.07 -0.06
C -1.20 0.11 0.46
O -2.14 0.05 1.34
Cl 0.28 -0.13 2.66
O -1.15 1.22 -0.21
H 2.02 1.00 -1.26
H 1.38 1.18 0.39
H 1.63 -1.10 0.35
H 1.23 -1.26 -1.37
H -0.54 -1.88 0.66
H -1.05 -1.34 -0.95
H -1.66 -0.36 2.13

Product (Å), -6.2 kcal/mol from the start
O -0.46 2.14 -2.26
C -0.18 1.54 -1.28
C 1.18 1.03 -0.88
C 1.15 -0.42 -0.35
C -0.29 -0.89 -0.09
C -1.13 0.22 0.47
O -1.80 0.18 1.46
Cl -1.13 -2.29 3.31
O -1.16 1.35 -0.30
H 1.84 1.14 -1.74
H 1.53 1.71 -0.10
H 1.72 -0.49 0.57
H 1.61 -1.09 -1.07
H -0.33 -1.74 0.58
H -0.76 -1.18 -1.04
H -1.54 -1.26 2.65

Bond lengths, start to saddle to product (Å; atoms in order): C6–Cl8 1.84, 2.66, 3.79; O7–H16 0.96, 1.01, 1.89; Cl8–H16 2.59, 2.02, 1.29